Computed reactions, easiest found (gas phase, no zero-point energy; relative to separate molecules; machine-learned potential)

CC(=O)OCC(F)F.O=[O+][O-]

| product | barrier (eV) | reaction energy (eV) |
|---|---|---|
| CC(=O)OC(OOO)C(F)F | 1.24 ± 0.09 | -1.94 ± 0.03 |